Computed activation energies (electronic energies, gas phase; ±0.6 kcal/mol)

product, barrier (kcal/mol)

Reactions of CN=C=C=CNSC
C=S.CN=C=CC=N	37.2
CN=C=C/C=N/SC	43.0
CN=C=C(C)/C=[NH+]\[S-]	53.0

---

Reactions of NCSC(CO)SS
C=N.OCC(S)SS	46.7
C=C(SS)SCN.O	64.7